Calculated reaction energies (electronic energies, gas phase; relative to separate molecules)

**C[C@@]1(P)C(=O)C[C@@H](Cl)C1=O**

| product | reaction energy (eV) |
|---|---|
| C[C@]12P[C@@]1(O)[C@H](Cl)CC2=O | 0.20 ± 0.03 |
| CC1=C(OP)CC(Cl)C1=O | -0.01 ± 0.03 |
| CC(=P)C(=O)CC(Cl)C=O | 0.78 ± 0.03 |
| C[C@]1(P)C(=O)[C@H](Cl)C=C1O | 0.36 ± 0.03 |
| CC1(P)C(=O)CC(Cl)=C1O | 0.20 ± 0.03 |
| C/C(P)=C(/O)CC(Cl)=C=O | 1.67 ± 0.03 |


**C=CSCCN.O/N=C(/SN=S)N1SS1**

| product | reaction energy (eV) |
|---|---|
| CC(SCCN)[S+]1ON=C(SN=S)N1[S-] | -0.30 ± 0.10 |